Lowest calculated barriers found (gas phase, no zero-point energy; relative to separate molecules; from a machine-learned potential, ±1.7 kJ/mol)

{
 "reactant": "CC#CCC(=O)O.O=[O+][O-]",
 "reactions_kj_mol": [
  {
   "product": "CC1=C(CC(=O)O)OOO1",
   "barrier": 29,
   "reaction_energy": -269,
   "type": "[3+2] cycloaddition"
  },
  {
   "product": "CC#CCC(=O)OOOO",
   "barrier": 78,
   "reaction_energy": 52,
   "type": "addition"
  },
  {
   "product": "CC#CCC1(O)OOOO1",
   "barrier": 113,
   "reaction_energy": 71,
   "type": "[3+2] cycloaddition"
  }
 ]
}